Calculated barriers (gas phase, no zero-point energy; relative to separate molecules; closed-shell steps only)

reactant: CC1(/C=N/CCN)CS1
product: CC(=C/S)/C=N/CCN
barrier: 56 ± 2 kcal/mol

reactant: CC1(/C=N/CCN)CS1
product: C=N.C=NCC1(C)CS1
barrier: 56 ± 1 kcal/mol

reactant: CC1(/C=N/CCN)CS1
product: C=C(/C=N/CCN)CS
barrier: 58 ± 2 kcal/mol

reactant: CC1(/C=N/CCN)CS1
product: C/C(=C/N=C/CN)CS
barrier: 59 ± 2 kcal/mol

reactant: CC1(/C=N/CCN)CS1
product: CC1(C2NCCN2)CS1
barrier: 59 ± 1 kcal/mol

reactant: CC1(/C=N/CCN)CS1
product: CC(=S)C/C=N/CCN
barrier: 75 ± 2 kcal/mol

reactant: CC1(/C=N/CCN)CS1
product: C/N=C/C1(C)CS1.C=N
barrier: 79 ± 2 kcal/mol

reactant: C#C[C@@H](CC)C[C@@H](N)NC
product: C#CC(CC)CC=N.CN
barrier: 56 ± 1 kcal/mol

reactant: C=CC1(C)CP1.O=C1CNCO1
product: C=C[C@@]1(C)CP1O[C@@H]1CNCO1
barrier: 60 ± 1 kcal/mol

reactant: NCC(=S)SNO
product: N=O.NCC(=S)S
barrier: 34 ± 1 kcal/mol

reactant: NCC(=S)SNO
product: NCC1(S)ONS1
barrier: 60 ± 1 kcal/mol